Isomers by computed energy, eV (gas phase, no zero-point energy; best shapes found; machine-learned potential)

| isomer | energy |
|---|---|
| CSC(=S)C1=NSCC1SC | 0.00 |
| CSC(=S)/C(N=S)=C(/C)SC | 1.75 ± 0.09 |
| C=[S+]C1CSN/C1=C(/[S-])SC | 2.05 ± 0.03 |

| isomer | energy |
|---|---|
| C=N[C@]1(NOC)OCO[C@H]1N | 0.00 |
| C=N/C(=N\OC)C(N)OCO | 0.04 ± 0.04 |
| C=NC(C=N)(NOC)OCO | 0.66 ± 0.03 |